[4+2] cycloaddition: 10 computed examples (gas phase, no zero-point energy; relative to separate molecules; machine-learned potential)

(reaction energy; kcal/mol)
O=CC1=CCO1.[SiH3]C1=CCO1 → [SiH3][C@@]12OC[C@@H]1OC=C1OC[C@@H]12: -29 ± 1
C/N=C(/N)C#N.C=NC1=CC1 → C/N=C(/N)C1=NCN=C2CC21: -29 ± 1
C=CCCN=S.CC1=CC(=N)C1 → C[C@@]12C=C(C1)N[C@@H](CCN=S)C2: 23 ± 2
CC1=NC1CS.O=C=C/C=C\Cl → C[C@@]12C(=O)C=C[C@@H](Cl)N1[C@@H]2CS: -45 ± 1
N#CC=S.N=C/C(Cl)=C/O → O/C=C(\Cl)C1N=C=CSN1: 18 ± 1
CC1=NC1CS.O=C=C/C=C\Cl → C[C@]12[C@H](CS)N1C(=O)C=C[C@@H]2Cl: -51 ± 1
C/N=C(/N)C#N.C=NC1=CC1 → C=N[C@@]12C[C@@H]1N=C=C(N)N2C: 1 ± 1
BOC(C)=O.SC#CC#CBr → BOC1(C)OC(S)=C=C=C1Br: 19 ± 1
C=NC(=C)N=C.COC(=O)Br → C=NC1=NCC(Br)(OC)OC1: -16 ± 1
C#C/C(P)=C\C.C/C=N/C(N)F → C[C@@H]1C=C=C(P)[C@@H](C)N1[C@H](N)F: -2 ± 1